Calculated reactions, lowest barriers found (electronic energies, gas phase; reactants and products apart; machine-learned potential)

{
 "reactant": "F.O=C(F)CCl",
 "reactions_ev": [
  {
   "product": "OC(F)(F)CCl",
   "barrier": 1.66,
   "reaction_energy": -0.3,
   "error": 0.02,
   "type": "addition"
  },
  {
   "product": "Cl.O=C(F)CF",
   "barrier": 2.89,
   "reaction_energy": 0.25,
   "error": 0.02
  }
 ]
}

{
 "reactant": "C=COC.O=C(F)CO",
 "reactions_ev": [
  {
   "product": "COC(C)O/C(F)=C\\O",
   "barrier": 1.59,
   "reaction_energy": 0.16,
   "error": 0.03,
   "type": "addition"
  },
  {
   "product": "COC(C)OCC(=O)F",
   "barrier": 1.68,
   "reaction_energy": -0.82,
   "error": 0.03,
   "type": "addition"
  },
  {
   "product": "COC(C)O/C(F)=C/O",
   "barrier": 1.75,
   "reaction_energy": 0.28,
   "error": 0.03,
   "type": "addition"
  },
  {
   "product": "COCCO/C(F)=C\\O",
   "barrier": 2.19,
   "reaction_energy": 0.47,
   "error": 0.03,
   "type": "addition"
  },
  {
   "product": "CO/C=C\\C(=O)CO.F",
   "barrier": 2.35,
   "reaction_energy": 0.02,
   "error": 0.03
  },
  {
   "product": "COCCOCC(=O)F",
   "barrier": 2.76,
   "reaction_energy": -0.5,
   "error": 0.03,
   "type": "addition"
  }
 ]
}

{
 "reactant": "C=CN(C)C.O=C(F)CCF",
 "reactions_ev": [
  {
   "product": "CC(O/C(F)=C\\CF)N(C)C",
   "barrier": 1.11,
   "reaction_energy": 0.28,
   "error": 0.03,
   "type": "addition"
  },
  {
   "product": "C=CN(C)C.O/C(F)=C\\CF",
   "barrier": 1.37,
   "reaction_energy": 0.97,
   "error": 0.03,
   "type": "hydrogen shift, carried by another molecule"
  },
  {
   "product": "CN(C)CCO/C(F)=C\\CF",
   "barrier": 2.32,
   "reaction_energy": 0.61,
   "error": 0.03,
   "type": "addition"
  },
  {
   "product": "C=CN(C)CC(=O)CCF.F",
   "barrier": 2.85,
   "reaction_energy": 0.12,
   "error": 0.03
  }
 ]
}

{
 "reactant": "C/C=C/C(N)(N)ON",
 "reactions_ev": [
  {
   "product": "C/C=C/C(=N)N.NO",
   "barrier": 1.67,
   "reaction_energy": 0.34,
   "error": 0.02
  },
  {
   "product": "CCC=C(N)N.N=O",
   "barrier": 1.96,
   "reaction_energy": 1.22,
   "error": 0.09
  },
  {
   "product": "C/C=C/C(=N)ON.N",
   "barrier": 2.68,
   "reaction_energy": 0.28,
   "error": 0.02,
   "type": "loss of ammonia"
  }
 ]
}

{
 "reactant": "CN1OC1(C)N",
 "reactions_ev": [
  {
   "product": "CC(=[NH2+])N(C)[O-]",
   "barrier": 1.56,
   "reaction_energy": -0.45,
   "error": 0.02,
   "type": "ring opening"
  },
  {
   "product": "CNOC(C)=N",
   "barrier": 1.84,
   "reaction_energy": -0.44,
   "error": 0.02
  },
  {
   "product": "CN(C)C(N)=O",
   "barrier": 1.86,
   "reaction_energy": -2.69,
   "error": 0.09
  },
  {
   "product": "C=NC(C)(N)O",
   "barrier": 2.09,
   "reaction_energy": -1.79,
   "error": 0.02
  },
  {
   "product": "CC(=N)N(C)O",
   "barrier": 2.58,
   "reaction_energy": -0.51,
   "error": 0.02
  }
 ]
}

{
 "reactant": "CC1=C(S)C(C=O)C1",
 "reactions_ev": [
  {
   "product": "C=C(C)/C(S)=C\\C=O",
   "barrier": 1.23,
   "reaction_energy": -0.27,
   "error": 0.02,
   "type": "ring opening"
  },
  {
   "product": "C[C@]12C[C@H](C1=S)[C@@H]2O",
   "barrier": 1.44,
   "reaction_energy": 0.9,
   "error": 0.03
  },
  {
   "product": "CC1=C(S)/C(=C/O)C1",
   "barrier": 3.1,
   "reaction_energy": 0.36,
   "error": 0.03,
   "type": "[1,3] hydrogen shift"
  },
  {
   "product": "CC1=C[C@H]2CO[C@@]12S",
   "barrier": 3.23,
   "reaction_energy": 0.97,
   "error": 0.02
  }
 ]
}